Substituent effects on [R]C1=CC(=O)NC1=O with hydrogen bromide (addition), calculated (electronic energies, gas phase; relative to separate molecules; lowest routes found; machine-learned potential, ±0.7 kcal/mol)

R = ethyl: Br.CCC1=CC(=O)NC1=O → CCC1=CC(O)(Br)NC1=O

R,barrier / kcal/mol,reaction energy / kcal/mol
vinyl,14.2,2.9
ethyl,14.3,2.9
methyl,14.6,2.9
nitro,14.7,1.3
trifluoromethyl,15.3,1.7
difluoromethyl,15.8,1.9
bromo,15.9,2.8
fluoro,17.8,3.3